Computed reactions, easiest found (electronic energies, gas phase; relative to separate molecules; from a machine-learned potential, ±4 kJ/mol)

BC(=C=S)NC.C=C(BC)CC
→ BC(=C=S)[NH+](C)[BH-](C)C(=C)CC: barrier -21 kJ/mol   reaction energy -96 kJ/mol  (addition)
→ C=C(CC)B(C)C1S[BH2-]/C1=[NH+]/C: barrier 61 kJ/mol   reaction energy -217 kJ/mol